Isomers, calculated energies in kcal/mol (gas phase, electronic energies; best shapes found; machine-learned potential, ±0.8 kcal/mol)

CC[C@H]1NCS[C@@H]1CC  0.0
CC/C=C(\CC)NCS  15.5
CCC/C(CC)=[NH+]\C[S-]  31.5
CC/C=C(\CC)[NH2+]C[S-]  41.0

CP(C)C1C=[N+]([O-])OC(=O)N1  0.0
CP(C)[C@H]1NC(=O)[C@@H]1[N+](=O)[O-]  4.4
CP(C)[C@H]1NC(=O)[C@@H]1ON=O  5.0
CP(C)C(/C=[N+](/[O-])O)N=C=O  7.8
CP(C)/C=[NH+]\C(=O)C=[N+]([O-])[O-]  19.2
CP(C)[C@H]1NON2OC(=O)[C@@H]12  32.8

O=C=NC(CO)OC(F)(F)F  0.0
O=C1N[C@H](OC(F)(F)F)[C@@H]1O  7.6
OC1=N[C@H](OC(F)(F)F)[C@@H]1O  23.5

CC(=O)OCC(N=C=O)c1ccc(N)cc1  0.0
CC(=O)O[C@H]1C(=O)N[C@H]1c1ccc(N)cc1  7.9
CC(=O)O[C@H]1C(O)=N[C@H]1c1ccc(N)cc1  23.4
CC(=O)O/C=C(\[O-])NC=C1C=CC(=[NH2+])C=C1  36.4